Computed barriers for different R in [R]c1ccccn1 with methylborane (addition) (gas phase, electronic energies; relative to separate molecules; lowest routes found; from a machine-learned potential, ±0.8 kcal/mol)

R = dimethylphosphino: BC.CP(C)c1ccccn1 → CBC1(P(C)C)C=CCC=N1

| R | barrier relative to R = H (kcal/mol) | reaction energy (kcal/mol) |
|---|---|---|
| 4-cyanophenyl | -0.2 | +2.8 |
| carbamoyl | 0.0 | -0.7 |
| H | 0.0 | -1.3 |
| dimethylphosphino | +0.7 | -3.1 |
| fluoromethyl | +1.1 | -0.4 |
| methyl | +1.4 | +0.9 |
| cyanomethyl | +1.5 | -0.3 |
| propargyl | +1.5 | +0.6 |
(R = H: 37.0 kcal/mol)